Lowest calculated barriers found (gas phase, no zero-point energy; reactants and products apart; closed-shell steps only)

{
  "reactant": "CC(=N)Cl.NB1CCC1S",
  "reactions_kcal_mol": [
    {
      "product": "CC(=N)SC1CCB1N.Cl",
      "barrier": 30.9,
      "reaction_energy": -5.9,
      "error": 0.7
    }
  ]
}

---

{
  "reactant": "CC1NC(C(=O)ON)=CCO1",
  "reactions_kcal_mol": [
    {
      "product": "CC1=[NH+]/C(=C(\\[O-])ON)CCO1",
      "barrier": 47.5,
      "reaction_energy": 13.0,
      "error": 0.8,
      "type": "hydrogen shift"
    },
    {
      "product": "C/C=N/C(=C\\CO)C(=O)ON",
      "barrier": 65.5,
      "reaction_energy": 13.7,
      "error": 0.8
    },
    {
      "product": "C.NOC(=O)C1=CCOC=N1",
      "barrier": 95.7,
      "reaction_energy": 16.5,
      "error": 2.1,
      "type": "loss of methane"
    },
    {
      "product": "NO/C(O)=C1/N[C@H]2C[C@@H]1CO2",
      "barrier": 105.4,
      "reaction_energy": 22.7,
      "error": 2.1
    }
  ]
}

---

{
  "reactant": "N/C=C(\\F)CN.OOC12CN1C2",
  "reactions_kcal_mol": [
    {
      "product": "NC[C@H](F)[C@@H](N)OOC12CN1C2",
      "barrier": 37.0,
      "reaction_energy": -21.8,
      "error": 0.8,
      "type": "addition"
    }
  ]
}

---

{
  "reactant": "[NH2+]=C(Cc1ccc([N+](=O)[O-])cc1)O[B-](F)(F)F",
  "reactions_kcal_mol": [
    {
      "product": "[NH2+]=C(Cc1ccc(ON=O)cc1)O[B-](F)(F)F",
      "barrier": 64.4,
      "reaction_energy": 0.9,
      "error": 1.2,
      "type": "[1,2] shift of a group"
    }
  ]
}

---

{
  "reactant": "C=C(C)/C=N\\C(=O)C#CC",
  "reactions_kcal_mol": [
    {
      "product": "CC#CC/C(C)=C\\N=C=O",
      "barrier": 31.5,
      "reaction_energy": -15.7,
      "error": 0.7,
      "type": "[1,5] shift of a group"
    },
    {
      "product": "C=C=C1C(=O)N1CC(=C)C",
      "barrier": 65.5,
      "reaction_energy": 37.0,
      "error": 0.7
    },
    {
      "product": "CC1=C=C2N=CC1(C)CO2",
      "barrier": 75.6,
      "reaction_energy": 49.2,
      "error": 0.8
    },
    {
      "product": "C=C1C=NC(O)=C=C(C)C1",
      "barrier": 89.3,
      "reaction_energy": 9.1,
      "error": 0.7
    }
  ]
}

---

{
  "reactant": "CC1CN(C#N)CCN1",
  "reactions_kcal_mol": [
    {
      "product": "C=CNC(C)CN=C=N",
      "barrier": 73.7,
      "reaction_energy": 15.6,
      "error": 0.7
    },
    {
      "product": "C=C(C)NCCN=C=N",
      "barrier": 74.4,
      "reaction_energy": 13.9,
      "error": 0.6
    },
    {
      "product": "CC1CN2CCN1C2=N",
      "barrier": 76.4,
      "reaction_energy": 15.3,
      "error": 0.7
    },
    {
      "product": "CC1CN(C#N)[CH-]C[NH2+]1",
      "barrier": 79.9,
      "reaction_energy": 67.9,
      "error": 0.6,
      "type": "hydrogen shift"
    },
    {
      "product": "C/C=N\\CCN(C)C#N",
      "barrier": 97.2,
      "reaction_energy": 18.4,
      "error": 0.6
    },
    {
      "product": "N=C1CC2CN1CCN2",
      "barrier": 98.3,
      "reaction_energy": 6.3,
      "error": 0.6
    },
    {
      "product": "C[C@H]1NCCN2C(=N)[C@H]12",
      "barrier": 109.4,
      "reaction_energy": 31.4,
      "error": 0.7
    },
    {
      "product": "C.N#CN1CC=NCC1",
      "barrier": 113.2,
      "reaction_energy": 18.8,
      "error": 0.6,
      "type": "loss of methane"
    }
  ]
}

---

{
  "reactant": "BSCC/C(C#N)=C/N",
  "reactions_kcal_mol": [
    {
      "product": "BSCCC(=C=N)C=N",
      "barrier": 53.1,
      "reaction_energy": 26.8,
      "error": 0.6,
      "type": "[1,5] hydrogen shift"
    },
    {
      "product": "NCC1=C=NBSCC1",
      "barrier": 55.5,
      "reaction_energy": 3.5,
      "error": 0.7
    }
  ]
}

---

{
  "reactant": "FCCC1CNC1",
  "reactions_kcal_mol": [
    {
      "product": "C=CC1CNC1.F",
      "barrier": 62.7,
      "reaction_energy": 14.5,
      "error": 0.5,
      "type": "loss of hydrogen fluoride"
    },
    {
      "product": "FCC[C-]1C[NH2+]C1",
      "barrier": 75.6,
      "reaction_energy": 63.3,
      "error": 0.5,
      "type": "hydrogen shift"
    },
    {
      "product": "FCCC1CCN1",
      "barrier": 133.1,
      "reaction_energy": -2.2,
      "error": 0.6
    }
  ]
}